Isomers by computed energy, kcal/mol (gas phase, electronic energies; best shapes found; ±0.7 kcal/mol)

isomer,energy
NCS[C@@H]1B(CN)N[C@@H]1N,0
NCSC1[BH-](CN)NC1=[NH2+],8
C=[NH+][BH2-]C(SCN)C(=N)N,13